Easiest reactions found, calculated (gas phase, no zero-point energy; closed-shell steps only)

{
 "reactant": "NC1(C(F)=C=S)CO1",
 "reactions_kj_mol": [
  {
   "product": "NC1=C(F)C(=S)OC1",
   "barrier": 64,
   "reaction_energy": -208,
   "error": 2,
   "type": "[1,3] shift of a group"
  },
  {
   "product": "N/C(C=O)=C(\\F)C=S",
   "barrier": 96,
   "reaction_energy": -178,
   "error": 2
  },
  {
   "product": "NC1=C(F)C(=S)CO1",
   "barrier": 126,
   "reaction_energy": -205,
   "error": 3,
   "type": "[1,3] shift of a group"
  },
  {
   "product": "NC1=C(F)[C]SCO1",
   "barrier": 186,
   "reaction_energy": -42,
   "error": 9,
   "type": "[1,4] shift of a group"
  },
  {
   "product": "N=C(CO)C(F)=C=S",
   "barrier": 223,
   "reaction_energy": -81,
   "error": 2
  }
 ]
}

{
 "reactant": "C=C/C=C/NO",
 "reactions_kj_mol": [
  {
   "product": "C=CC/C=[NH+]\\[O-]",
   "barrier": 145,
   "reaction_energy": 8,
   "error": 2,
   "type": "[1,4] hydrogen shift"
  },
  {
   "product": "ONC1C=CC1",
   "barrier": 169,
   "reaction_energy": 55,
   "error": 2,
   "type": "ring closure (ring of 4)"
  },
  {
   "product": "C/C=C\\[C]NO",
   "barrier": 231,
   "reaction_energy": 113,
   "error": 2,
   "type": "[1,4] hydrogen shift"
  }
 ]
}

{
 "reactant": "CC1(C)CCCN1N",
 "reactions_kj_mol": [
  {
   "product": "CCCC(C)(C)N=N",
   "barrier": 449,
   "reaction_energy": 29,
   "error": 2
  }
 ]
}